Computed reactions, easiest found (gas phase, electronic energies; relative to separate molecules; products in contact; closed-shell steps only; from a machine-learned potential)

reaction, barrier, reaction energy (kJ/mol)
N[C@]1(O)OCC2=NC[C@@]21O>>NC(=O)C1(O)CN=C1CO  99 ± 3  -113 ± 3
N[C@]1(O)OCC2=NC[C@@]21O>>N=C(O)C1(O)CN=C1CO  121 ± 3  -55 ± 3
N[C@]1(O)OCC2=NC[C@@]21O>>C=NC1=C(O)C(N)(O)OC1  141 ± 3  -99 ± 3
N[C@]1(O)OCC2=NC[C@@]21O>>N=C(O)OCC1=C(O)CN1  209 ± 3  -6 ± 3
CC1=C(F)CN1.OC1NNP1F>>CC1=[NH+]CC1F.OC1[N-]NP1F  192 ± 9  139 ± 9
CC1=C(F)CN1.OC1NNP1F>>C[C@H]1NC[C@]1(F)O[C@@H]1NNP1F  217 ± 4  -111 ± 4
FC1=CP1.O=C1CCPO1>>FC1=P[C@H]1O[C@H]1CCPO1  124 ± 3  -17 ± 3
FC1=CP1.O=C1CCPO1>>O[C@]1([C@@H]2P=C2F)CCPO1  126 ± 3  -64 ± 3
FC1=CP1.O=C1CCPO1>>FC1=P[C@H]1O[C@@H]1CCPO1  129 ± 3  -12 ± 3
FC1=CP1.O=C1CCPO1>>O[C@]1([C@]2(F)C=P2)CCPO1  148 ± 3  -88 ± 3
FC1=CP1.O=C1CCPO1>>FC1=CP1OC1CCPO1  155 ± 3  -92 ± 3
FC1=CP1.O=C1CCPO1>>O=CCCPOP1C=C1F  170 ± 3  -59 ± 3
FC1=CP1.O=C1CCPO1>>O=CCCP(=O)=[PH]1C=C1F  219 ± 3  64 ± 3
C=Cn1nccn1>>C=Cn1ccnn1  264 ± 2  21 ± 2
C=Cn1nccn1>>C1=NCC=NN=C1  345 ± 9  87 ± 2
C=Cn1nccn1>>C=Cn1nc[c-][nH+]1  360 ± 2  216 ± 2